Computed barriers and reaction energies (gas phase, no zero-point energy; products apart; machine-learned potential, ±3 kJ/mol)

reactant: C/[CH:1]=C/[C:2](C)(C(=N)C=N)[O:3][CH3:4]
product: C[CH2:1]/C=[C:2](\C)C(=N)C=N.[O:3]=[CH2:4]
bonds: broken C2–O3, C4–H5; formed C1–H5
barrier: 206 kJ/mol
reaction energy: 46 kJ/mol

reactant: CO[C:2](C)(/C=[CH:1]/C)[C:3](C=N)=[NH:4]
product: CO/[C:2](C)=C/[CH2:1]C.N=C[C:3]#[N:4]
bonds: broken C2–C3, N4–H5; formed C1–H5
barrier: 206 kJ/mol
reaction energy: 43 kJ/mol

reactant: COC(C)(C(=N)C=[NH:3])/[CH:2]=[CH:1]/C
product: CO[C@]1(C)C(=N)C=[N:3][C@H:2]1[CH2:1]C
bonds: broken N3–H4; formed C1–H4, C2–N3
barrier: 337 kJ/mol
reaction energy: -55 kJ/mol

reactant: COC(C)(C(=N)C=[NH:3])/[CH:2]=[CH:1]/C
product: CO[C@]1(C)C(=N)C=[N:3][C@@H:2]1[CH2:1]C
bonds: broken N3–H4; formed C1–H4, C2–N3
barrier: 346 kJ/mol
reaction energy: -59 kJ/mol

reactant: COC(C)(C(=N)C=[NH:3])/[CH:2]=[CH:1]/C
product: CO[C@]1(C)C(=N)C=[N:3][C@H:1](C)[CH2:2]1
bonds: broken N3–H4; formed C1–N3, C2–H4
barrier: 389 kJ/mol
reaction energy: -74 kJ/mol